Isomers by computed energy, kJ/mol (gas phase, no zero-point energy; best shapes found; machine-learned potential, ±2 kJ/mol)

| isomer | energy |
|---|---|
| CC[C@H]1[C@@H](O)CO[C@@]1(C)S | 0 |
| CCC[C@H]1CO[C@](C)(S)O1 | 12 |
| CCCC(O)COC(C)=S | 12 |
| C=C(S)OCC(O)CCC | 86 |

---

| isomer | energy |
|---|---|
| CC1(Br)COPC1 | 0 |
| CC(Br)(C=O)CP | 77 |
| CC(P)(C=O)CBr | 81 |
| C[C@]1(Br)CP[C@H]1O | 89 |
| O=CC(CP)CBr | 89 |